Calculated barriers (gas phase, electronic energies; relative to separate molecules; closed-shell steps only; from a machine-learned potential)

# C=C/C(=N/C)C(F)=S
1. C=C/C(N=C)=C(\F)S; barrier 34.3 ± 0.6 kcal/mol  ([1,5] hydrogen shift)
2. C[N-]C1=CC[S+]=C1F; barrier 42.0 ± 2.1 kcal/mol  (ring closure (ring of 5))
3. C=N/C(=C\C)C(F)=S; barrier 64.2 ± 0.6 kcal/mol  ([1,5] hydrogen shift)
4. C=CC(=C=S)N=C.F; barrier 66.0 ± 0.6 kcal/mol  (loss of hydrogen fluoride)
5. C=C=C(NC)C(F)=S; barrier 66.1 ± 0.6 kcal/mol  ([1,3] hydrogen shift)

# C=C(SC)C(O)O
1. C=C(C=O)SC.O; barrier 46.4 ± 0.5 kcal/mol  (loss of water)
2. CS[C@]1(C)O[C@H]1O; barrier 56.1 ± 0.5 kcal/mol
3. CS/C(=C\O)CO; barrier 63.8 ± 0.5 kcal/mol  ([1,3] shift of a group)
4. C=C1OC1O.CS; barrier 87.3 ± 0.5 kcal/mol  (loss of methanethiol)

# C[C@H](O)[C@@H](N)S.N=CC=O
1. C[C@H](O)[C@@H](N)S[C@@H](O)C=N; barrier 37.8 ± 0.7 kcal/mol  (addition)

# C=C(C)C(C)(F)Br
1. C/C(F)=C(/C)CBr; barrier 40.7 ± 2.1 kcal/mol  ([1,3] shift of a group)
2. Br.C=C(C)C(=C)F; barrier 44.3 ± 0.5 kcal/mol  (loss of hydrogen bromide)
3. C[C@@]1(Br)C[C@]1(C)F; barrier 54.9 ± 0.5 kcal/mol
4. C=C(C)C(=C)Br.F; barrier 62.2 ± 0.5 kcal/mol  (loss of hydrogen fluoride)
5. C=C(C)C(F)CBr; barrier 71.6 ± 0.5 kcal/mol
6. C=C(F)C(C)(C)Br; barrier 79.5 ± 2.1 kcal/mol

# CNCO/N=C(/Br)NO
1. CNCN([O-])/C(Br)=[NH+]\O; barrier 43.9 ± 0.7 kcal/mol  ([1,2] shift of a group)
2. CNCON1C(Br)N1O; barrier 72.9 ± 0.7 kcal/mol

# CC1(C)CP2OC21
1. CC1(C)[CH-][O+]=PC1; barrier 35.5 ± 2.1 kcal/mol  (ring opening)
2. C=POC=C(C)C; barrier 54.8 ± 2.1 kcal/mol
3. CC1(C)C=PC1O; barrier 63.5 ± 0.5 kcal/mol
4. C=C(C)CP1CO1; barrier 75.5 ± 0.5 kcal/mol